Computed reactant, transition state and product (gas phase, no zero-point energy; machine-learned potential, ±2 kJ/mol)

SCC1=CCO1 → C=CC(=O)CS (ring opening)

Start (Å)
S -2.23 -1.32 0.63
C -0.62 -1.41 -0.23
C 0.10 -0.13 -0.18
C 0.54 0.85 -0.99
C 1.08 1.52 0.25
O 0.56 0.38 1.03
H -1.73 -0.90 1.80
H -0.02 -2.20 0.21
H -0.85 -1.66 -1.26
H 0.51 1.07 -2.03
H 2.16 1.58 0.36
H 0.59 2.44 0.57

Saddle point (Å), 115 kJ/mol above the start
S -2.27 -1.10 0.58
C -0.67 -1.40 -0.23
C 0.23 -0.23 -0.05
C 0.65 0.77 -0.90
C 1.10 1.68 0.10
O 0.70 0.06 1.13
H -1.74 -0.82 1.78
H -0.22 -2.30 0.18
H -0.89 -1.55 -1.28
H 0.77 0.81 -1.97
H 2.04 2.21 0.04
H 0.38 2.10 0.79

Product (Å), -112 kJ/mol from the start
S -2.25 -1.04 -0.13
C -0.49 -1.48 -0.15
C 0.34 -0.33 0.39
C 0.43 0.88 -0.47
C 1.19 1.92 -0.10
O 0.87 -0.41 1.47
H -2.32 -0.82 1.19
H -0.30 -2.37 0.44
H -0.26 -1.67 -1.20
H -0.12 0.88 -1.40
H 1.28 2.79 -0.73
H 1.73 1.89 0.83

Changing bonds at start, saddle and product (Å; atoms numbered as listed): C5–O6 1.47, 1.97, 2.83


C#CC(O)(OCP)/C(C)=C/C → C#CC(=O)/C(C)=C/C.OCP

Start (Å)
C -2.60 1.44 0.05
C -1.48 1.06 0.24
C -0.11 0.55 0.44
O 0.34 1.08 1.65
O 0.74 0.94 -0.62
C 0.76 2.33 -0.88
P 2.26 2.62 -1.94
C -0.11 -0.98 0.41
C -0.33 -1.57 -0.95
C 0.03 -1.66 1.55
C 0.06 -3.15 1.70
H -3.60 1.78 -0.11
H 1.22 0.70 1.81
H 0.88 2.90 0.04
H -0.16 2.64 -1.37
H 1.71 2.12 -3.15
H 1.94 3.96 -2.25
H 0.56 -1.46 -1.57
H -1.14 -1.05 -1.46
H -0.59 -2.62 -0.90
H 0.12 -1.10 2.47
H -0.03 -3.67 0.75
H 0.99 -3.47 2.17
H -0.75 -3.48 2.35

Saddle point (Å), 172 kJ/mol above the start
C -2.36 1.91 0.08
C -1.42 1.25 0.43
C -0.28 0.45 0.88
O 0.38 0.86 1.93
O 1.09 1.00 -0.15
C 0.95 2.20 -0.89
P 2.61 2.59 -1.64
C -0.36 -1.00 0.55
C -0.82 -1.35 -0.83
C -0.01 -1.85 1.52
C -0.02 -3.34 1.46
H -3.20 2.49 -0.21
H 1.21 1.14 1.06
H 0.65 3.03 -0.25
H 0.19 2.05 -1.65
H 2.51 1.70 -2.73
H 2.15 3.70 -2.39
H -0.14 -0.92 -1.57
H -1.81 -0.94 -1.03
H -0.86 -2.42 -0.99
H 0.30 -1.40 2.45
H -0.30 -3.73 0.48
H 0.96 -3.73 1.71
H -0.72 -3.74 2.19

Product (Å), +9 kJ/mol from the start
C -2.49 1.97 -0.31
C -1.69 1.30 0.28
C -0.70 0.50 1.00
O 0.09 1.05 1.73
O 1.36 0.61 -1.03
C 1.38 2.00 -1.29
P 3.12 2.66 -1.22
C -0.74 -0.98 0.77
C -1.49 -1.47 -0.43
C -0.11 -1.73 1.68
C 0.00 -3.22 1.70
H -3.20 2.58 -0.83
H 1.67 0.47 -0.13
H 0.78 2.55 -0.56
H 0.93 2.14 -2.27
H 3.51 2.29 -2.52
H 2.79 3.99 -1.60
H -1.08 -1.01 -1.33
H -2.54 -1.19 -0.38
H -1.42 -2.55 -0.53
H 0.38 -1.20 2.49
H -0.52 -3.70 0.88
H 1.05 -3.52 1.66
H -0.39 -3.61 2.64

Changing bonds at start, saddle and product (Å; atoms numbered as listed): C3–O5 1.41, 1.80, 2.89; O4–H13 0.96, 1.24, 2.51; O5–H13 2.48, 1.22, 0.96